Computed reactant, transition state and product (electronic energies, gas phase; ±0.6 kcal/mol)

O=c1o[nH]cc(F)oo1 → O=C=O.O=[NH+]/C=C(\[O-])F (retro-cycloaddition)

Start (Å)
O -0.44 -2.30 1.72
C -0.31 -1.44 0.91
O 0.88 -1.07 0.37
N 1.07 0.35 0.58
C 0.50 1.14 -0.44
C -0.59 0.76 -1.10
F -1.22 1.55 -1.96
O -1.20 -0.44 -0.99
O -1.40 -0.75 0.44
H 2.08 0.42 0.57
H 0.88 2.14 -0.53

Saddle point (Å), 0.7 kcal/mol above the start
O -0.46 -2.23 1.80
C -0.34 -1.43 0.94
O 0.87 -1.09 0.39
N 1.12 0.32 0.48
C 0.51 1.13 -0.47
C -0.59 0.76 -1.13
F -1.33 1.65 -1.80
O -1.08 -0.46 -1.09
O -1.43 -0.81 0.41
H 2.13 0.37 0.48
H 0.86 2.15 -0.46

Product (Å), -101.9 kcal/mol from the start
O -0.99 -2.66 1.35
C -1.09 -1.52 1.50
O 1.42 -0.79 0.41
N 1.39 0.42 0.14
C 0.54 1.08 -0.63
C -0.54 0.42 -1.34
F -1.21 1.34 -2.07
O -0.87 -0.72 -1.33
O -1.22 -0.38 1.67
H 2.11 1.00 0.57
H 0.71 2.14 -0.72

Bond lengths, start to saddle to product (Å; atoms in order): C2-O3 1.36, 1.37, 2.83; O8-O9 1.48, 1.58, 3.05


CN(C)C(C)(C)C(=N)O → CN(C)C(C)(C)C(N)=O ([1,3] hydrogen shift)

Start (Å)
C -0.07 0.60 2.01
N 0.29 -0.28 0.91
C -0.35 -1.58 1.09
C 0.08 0.29 -0.42
C 0.86 1.61 -0.55
C -1.40 0.55 -0.76
C 0.69 -0.67 -1.43
N 0.15 -1.21 -2.45
O 1.99 -0.92 -1.17
H 0.48 1.53 1.96
H -1.14 0.82 2.06
H 0.20 0.10 2.94
H 0.01 -2.02 2.02
H -1.44 -1.52 1.14
H -0.08 -2.24 0.27
H 0.90 1.90 -1.60
H 0.37 2.41 -0.01
H 1.87 1.48 -0.18
H -1.82 1.23 -0.02
H -1.98 -0.37 -0.76
H -1.49 1.03 -1.73
H -0.82 -0.95 -2.54
H 2.28 -1.51 -1.88

Saddle point (Å), 34.5 kcal/mol above the start
C -0.04 0.68 2.05
N 0.33 -0.23 0.98
C -0.25 -1.54 1.21
C 0.09 0.28 -0.37
C 0.80 1.63 -0.56
C -1.40 0.43 -0.72
C 0.76 -0.66 -1.34
N 0.35 -1.06 -2.52
O 1.93 -1.16 -1.16
H 0.50 1.62 1.97
H -1.12 0.90 2.09
H 0.23 0.22 3.00
H 0.14 -1.93 2.15
H -1.35 -1.52 1.28
H 0.04 -2.22 0.42
H 0.81 1.89 -1.62
H 0.27 2.42 -0.02
H 1.82 1.56 -0.20
H -1.89 1.07 0.00
H -1.91 -0.53 -0.74
H -1.51 0.89 -1.70
H -0.55 -0.84 -2.93
H 1.54 -1.58 -2.35

Product (Å), -9.6 kcal/mol from the start
C -0.15 0.67 2.05
N 0.32 -0.22 1.01
C -0.25 -1.54 1.19
C 0.18 0.29 -0.35
C 0.91 1.62 -0.50
C -1.29 0.48 -0.78
C 0.95 -0.69 -1.27
N 0.31 -1.10 -2.40
O 2.09 -1.01 -1.03
H 0.34 1.64 1.98
H -1.24 0.82 2.05
H 0.12 0.24 3.02
H 0.03 -1.92 2.18
H -1.35 -1.56 1.14
H 0.15 -2.23 0.45
H 0.98 1.89 -1.55
H 0.38 2.42 0.01
H 1.91 1.53 -0.09
H -1.78 1.15 -0.08
H -1.85 -0.46 -0.78
H -1.36 0.93 -1.76
H -0.66 -0.94 -2.56
H 0.81 -1.73 -3.00

Changing bonds at start, saddle and product (Å; atoms numbered as listed): O9-H23 0.97, 1.32, 2.45; N8-H23 2.23, 1.31, 1.00